[R]C([O-])(C=C)C=C ([1,4] hydrogen shift): calculated barriers against R (gas phase, no zero-point energy; lowest routes found; machine-learned potential)

R = difluoromethyl: C=CC([O-])(C=C)C(F)F → [CH-]=CC(O)(C=C)C(F)F

R,barrier / kcal/mol,reaction energy / kcal/mol
propynyl,20.5 ± 0.4,+19.4 ± 0.4
vinyl,20.6 ± 0.3,+19.1 ± 0.3
acetyl,20.7 ± 0.4,+19.6 ± 0.4
ethynyl,20.9 ± 0.3,+19.9 ± 0.3
methoxycarbonyl,20.9 ± 0.4,+19.7 ± 0.4
carboxy,20.9 ± 0.4,+20.0 ± 0.4
tert-butyl,21.1 ± 0.5,+19.7 ± 0.5
propargyl,21.1 ± 0.4,+20.1 ± 0.4
allyl,21.2 ± 0.4,+19.9 ± 0.4
isopropyl,21.2 ± 0.4,+19.0 ± 0.4
formyl,21.5 ± 0.3,+20.6 ± 0.3
difluoromethyl,21.5 ± 0.6,+20.6 ± 0.6
aminomethyl,21.6 ± 0.6,+19.9 ± 0.6
amino,21.7 ± 0.5,+19.9 ± 0.5
methoxymethyl,22.2 ± 0.4,+21.0 ± 0.4
2-furyl,22.3 ± 0.5,+21.5 ± 0.5
4-chlorophenyl,22.3 ± 0.9,+21.7 ± 0.9
phenyl,22.6 ± 0.5,+21.2 ± 0.5
trifluoromethyl,22.9 ± 0.7,+22.5 ± 0.7
4-cyanophenyl,23.0 ± 1.0,+22.3 ± 1.0
isopropenyl,23.1 ± 0.4,+21.8 ± 0.4
carboxymethyl,23.1 ± 0.4,+21.4 ± 0.4
4-pyridyl,23.4 ± 0.8,+21.6 ± 0.9
dimethylphosphino,23.6 ± 0.6,+23.0 ± 0.6
cyanomethyl,23.9 ± 0.6,+23.2 ± 0.6
chloromethyl,24.0 ± 0.6,+22.2 ± 0.6
2-oxopropyl,24.4 ± 0.4,+21.5 ± 0.4
fluoromethyl,25.0 ± 0.6,+23.5 ± 0.6
hydroxymethyl,25.0 ± 0.3,+24.7 ± 0.3
hydroxy,25.2 ± 0.3,+23.6 ± 0.3
fluoro,27.4 ± 0.5,+26.8 ± 0.5